Calculated reactions (gas phase, no zero-point energy; relative to separate molecules)

CS[C:1]1=C(Br)[NH:2]1>>CS[C:1]C(Br)=[NH:2]
broken C1-N2
barrier 2.4 ± 0.4 kcal/mol

* * *

FC(C#[C:4]F)=[CH2:3].O=c1so[c:1]2n1oss[cH:2]2>>O=C1SO[C@:1]23N1OSS[C@H:2]2[C:4](F)=C=C(F)[CH2:3]3
formed C1-C3, C2-C4
barrier 18.7 ± 1.1 kcal/mol

FC(C#[C:4]F)=[CH2:3].O=c1so[c:1]2n1oss[cH:2]2>>O=C1SO[C@:1]23N1OSS[C@H:2]2[CH2:3]C(F)=C=[C:4]3F
formed C1-C4, C2-C3
barrier 29.5 ± 1.1 kcal/mol

FC(C#[C:4]F)=[CH2:3].c1sson2c1os[c:2]2=[O:1]>>FC1=C=[C:4](F)[O:1][C:2]2(SOc3csson32)[CH2:3]1
formed O1-C4, C2-C3
barrier 36.1 ± 1.1 kcal/mol

FC(C#[C:4]F)=[CH2:3].c1sson2c1os[c:2]2=[O:1]>>FC1=C=[C:4](F)[C:2]2(SOc3csson32)[O:1][CH2:3]1
formed O1-C3, C2-C4
barrier 38.5 ± 1.2 kcal/mol